Reactions found by calculation (gas phase, no zero-point energy; products apart, ions in contact; closed-shell steps only; machine-learned potential)

COC#C[BH:1][C@H:2](O)[C@H:3](C)S>>COC#C[B:1]([CH2:2]O)[CH:3](C)S
broken B1–H4, C2–C3; formed B1–C3, C2–H4
ΔE -7.7 ± 0.7 kcal/mol   barrier 24.2 ± 0.7 kcal/mol

CO[C:1]#[C:2]B[C@H](O)[C@H](C)[SH:3]>>CO/[CH:1]=[C:2]1\B[C@H](O)[C@H](C)[S:3]1
broken S3–H4; formed C1–H4, C2–S3
ΔE -29.4 ± 0.7 kcal/mol   barrier 57.9 ± 0.7 kcal/mol


CCC1CC[C:1]2=[CH:2][C:3](=O)[N:4]2C1>>CCC(CC[C:1]#[CH:2])C[N:4]=[C:3]=O
broken C1–N4, C2–C3
ΔE +11.2 ± 0.8 kcal/mol   barrier 61.1 ± 0.8 kcal/mol

CCC1C[CH2:1]C2=C[C:2](=O)[N:3]2C1>>CCC1C[CH:1]=C(C=[C:2]=O)[NH:3]C1
broken C1–H4, C2–N3; formed N3–H4
ΔE -2.4 ± 0.8 kcal/mol   barrier 67.2 ± 0.8 kcal/mol

CCC1CN2C(=CC2=[O:2])[CH2:1]C1>>CCC1CN2C([OH:2])=CC2=[CH:1]C1
broken C1–H3; formed O2–H3
ΔE +21.2 ± 0.8 kcal/mol   barrier 93.3 ± 0.8 kcal/mol

CCC1CN2C(=[O:3])C=[C:2]2C[CH2:1]1>>CC[C@H]1CN2C([OH:3])=C[C@:2]23C[C@H:1]13
broken C1–H4; formed C1–C2, O3–H4
ΔE +36.8 ± 0.8 kcal/mol   barrier 109.3 ± 0.8 kcal/mol


SC1=C[NH:1][C:2]12CC2>>SC(C=[NH:1])=[C:2]1CC1
broken N1–C2
ΔE -14.2 ± 0.5 kcal/mol   barrier 33.7 ± 0.5 kcal/mol

C1CC12N[CH:3]=[C:2]2[SH:1]>>C1CC12N[C@@H:3]1[S:1][C@H:2]21
broken S1–H4; formed S1–C3, C2–H4
ΔE -3.1 ± 0.5 kcal/mol   barrier 40.7 ± 0.5 kcal/mol

SC1=C[NH:1][C:2]12C[CH2:3]2>>SC1=C[N:1]=[C:2]1C[CH3:3]
broken N1–H4, C2–C3; formed C3–H4
ΔE +11.1 ± 0.5 kcal/mol   barrier 63.1 ± 0.5 kcal/mol


NCC[C:1](N)(SN)[Br:2]>>NCC[C:1](=[NH2+])SN.[Br-:2]
broken C1–Br2
ΔE -0.5 ± 0.6 kcal/mol   barrier 8.8 ± 0.6 kcal/mol

NS[C:3](N)([CH2:2][CH2:1]N)[Br:4]>>NS[C:3](N)([CH2:1]N)[CH2:2][Br:4]
broken C1–C2, C3–Br4; formed C1–C3, C2–Br4
ΔE -0.5 ± 0.6 kcal/mol   barrier 50.4 ± 0.6 kcal/mol

NCC[C:1](N)(Br)[S:2]N>>NCC[C:1](=[NH2+])Br.N[S-:2]
broken C1–S2
ΔE +49.7 ± 2.1 kcal/mol   barrier 51.7 ± 2.1 kcal/mol

NC[CH2:1][C:2](SN)([NH2:3])[Br:4]>>NC/[CH:1]=[C:2](\SN)[NH2:3].[BrH:4]
broken C1–H5, C2–Br4, N3–H6; formed N3–H5, Br4–H6
ΔE +20.0 ± 0.6 kcal/mol   barrier 78.1 ± 0.6 kcal/mol


C=C1[C@@H](C)C=[N:1][C@@:2]1(C)[OH:3]>>C=C(C(C)C=[NH:1])[C:2](C)=[O:3]
broken N1–C2, O3–H4; formed N1–H4
ΔE +4.0 ± 0.6 kcal/mol   barrier 49.8 ± 0.6 kcal/mol

C=[C:1]1[C@@H](C)C=N[C@@:2]1(C)[OH:3]>>C=[CH:1]C(C)/C=N\[C:2](C)=[O:3]
broken C1–C2, O3–H4; formed C1–H4
ΔE +4.3 ± 0.6 kcal/mol   barrier 78.6 ± 0.7 kcal/mol

C=C1[C@@H](C)C=N[C@@:1]1([CH3:2])[OH:3]>>C=C1C(C)C=N[C:1]1=[O:3].[CH4:2]
broken C1–C2, O3–H4; formed C2–H4
ΔE +4.8 ± 0.6 kcal/mol   barrier 88.3 ± 0.7 kcal/mol


C/N=[N:1]\C(C)[CH2:2]SC>>C[N-][NH:1]C(C)/[CH:2]=[S+]/C
broken C2–H3; formed N1–H3
ΔE +35.9 ± 0.6 kcal/mol   barrier 52.5 ± 0.6 kcal/mol

CC(CS[CH3:3])/[N:2]=[N:1]\C>>CC1CS[CH2:3][N:2]1[NH:1]C
broken C3–H4; formed N1–H4, N2–C3
ΔE -14.1 ± 0.6 kcal/mol   barrier 56.2 ± 2.1 kcal/mol

C/N=N\[CH:1](C)[CH2:2][S:3]C>>C/N=N\[C:1](C)=[CH2:2].C[SH:3]
broken C1–H4, C2–S3; formed S3–H4
ΔE +22.3 ± 0.6 kcal/mol   barrier 73.0 ± 0.6 kcal/mol

CSC[CH:2](/N=N\[CH3:1])[CH3:3]>>CSC/[CH:2]=N/N=[CH2:1].[CH4:3]
broken C1–H4, C2–C3; formed C3–H4
ΔE +4.7 ± 0.6 kcal/mol   barrier 76.6 ± 0.6 kcal/mol


CC(C)(C)C(F)(F)C(=[CH2:1])[O:2][CH3:3]>>CC(C)(C)C(F)(F)C([CH2:1][CH3:3])=[O:2]
broken O2–C3; formed C1–C3
ΔE -20.4 ± 0.8 kcal/mol   barrier 75.5 ± 0.8 kcal/mol

CO[C:2](C(F)(F)C(C)(C)[CH3:3])=[CH2:1]>>CO[C:2]1([CH3:1])C(F)(F)C(C)(C)[CH2:3]1
broken C3–H4; formed C1–H4, C2–C3
ΔE +2.2 ± 0.8 kcal/mol   barrier 77.0 ± 2.2 kcal/mol

CC(C)(C)C(F)(F)[C:2](=[CH2:1])[O:3]C>>CC(C)(C)C(F)(F)[C:2]#[CH:1].C[OH:3]
broken C1–H4, C2–O3; formed O3–H4
ΔE +36.2 ± 0.8 kcal/mol   barrier 81.3 ± 0.8 kcal/mol

CC(C)(C)C(F)(F)[C:2](O[CH3:3])=[CH2:1]>>CC(C)(C)C(F)(F)[CH:2]1O[CH2:3][CH2:1]1
broken C3–H4; formed C1–C3, C2–H4
ΔE +1.2 ± 0.8 kcal/mol   barrier 83.5 ± 2.1 kcal/mol


C=C1[SiH2:1][C@@H:2]2[O:3][C@:4]12CC>>C=C([SiH3:1])[C:4](CC)=[C:2]=[O:3]
broken Si1–C2, C2–H5, O3–C4; formed Si1–H5
ΔE -19.4 ± 0.6 kcal/mol   barrier 40.0 ± 2.1 kcal/mol

C=C1[SiH2][C@@H]2[O:1][C@:2]12[CH2:3]C>>C=C1[SiH2]C([OH:1])/[C:2]1=[CH:3]\C
broken O1–C2, C3–H4; formed O1–H4
ΔE -8.3 ± 0.6 kcal/mol   barrier 58.6 ± 0.6 kcal/mol

C=C1[C@]2(CC)[C@H]([SiH2:1]1)[O:2]2>>C=C1[C@]2(CC)[C@H]([SiH-:1]1)[OH+:2]2
broken Si1–H3; formed O2–H3
ΔE +53.0 ± 0.6 kcal/mol   barrier 60.3 ± 0.6 kcal/mol